Calculated reaction energies (gas phase, electronic energies; products apart; from a machine-learned potential)

From COC(N)(O)P(S)N(C)S
1. COC(=O)P(S)N(C)S.N; reaction energy -4.7 ± 0.7 kcal/mol  (loss of ammonia)
2. CN(S)P(S)C(=N)O.CO; reaction energy 8.2 ± 0.7 kcal/mol  (loss of methanol)
From C=C1CN(O)C1(N)CC
1. C=C(C[N-]O)C(=[NH2+])CC; reaction energy 27.9 ± 2.1 kcal/mol  (ring opening)